Computed reactions, easiest found (gas phase, electronic energies; products apart)

Br[C@]12CN[C@H](C1)C2
→ C=CNCC(=C)Br: barrier 217 ± 9 kJ/mol, energy change +12 ± 2 kJ/mol
→ Br[C@@]12[CH-][C@@H](C1)[NH2+]C2: barrier 311 ± 2 kJ/mol, energy change +286 ± 2 kJ/mol  (hydrogen shift)
→ CC1(Br)CC=NC1: barrier 369 ± 2 kJ/mol, energy change -91 ± 2 kJ/mol
→ NCC1(Br)C=CC1: barrier 443 ± 2 kJ/mol, energy change +24 ± 2 kJ/mol

---

CC#COCC[SiH3]
→ C=C[SiH3].CC=C=O: barrier 133 ± 2 kJ/mol, energy change -49 ± 2 kJ/mol
→ C=C.CC([SiH3])=C=O: barrier 159 ± 2 kJ/mol, energy change -77 ± 2 kJ/mol  (loss of ethylene)
→ C=C.CC#CO[SiH3]: barrier 163 ± 2 kJ/mol, energy change -20 ± 2 kJ/mol  (loss of ethylene)
→ CC1=COCC[SiH2]1: barrier 192 ± 2 kJ/mol, energy change -205 ± 2 kJ/mol
→ C/C([SiH3])=C1/CCO1: barrier 240 ± 2 kJ/mol, energy change -106 ± 2 kJ/mol